Loss of hydrogen, calculated (gas phase, no zero-point energy; products apart; closed-shell steps only)

barrier, reaction energy in kJ/mol
CCC([SiH3])OCO>>CCC1OCO[SiH2]1.[H][H]  181 ± 2  -38 ± 2
[BH3-]/[NH+]=C/[SiH3]>>BNC=[SiH2].[H][H]  197 ± 2  84 ± 1
[BH3-]/[NH+]=C/[SiH3]>>B/N=C\[SiH3].[H][H]  203 ± 1  39 ± 1
FC1C=C1S>>FC1=CC1=S.[H][H]  307 ± 1  152 ± 1
[BH3-]/[NH+]=C/[SiH3]>>[BH3-][N+]1=C[SiH2]1.[H][H]  344 ± 2  170 ± 1
O=CC1=CCP1>>O=CC1=P2=C1C2.[H][H]  345 ± 2  313 ± 2
CC(C)OCSCC[SiH3]>>CC(C)OC1[SiH2]CCS1.[H][H]  346 ± 3  43 ± 3
[SiH3]CCCS>>SC1CC[SiH2]1.[H][H]  350 ± 2  126 ± 1
[SiH3]CCCS>>[H][H].[SiH3]CCC=S  352 ± 1  145 ± 1
OC/C=C(\F)Br>>O=C/C=C(\F)Br.[H][H]  393 ± 2  95 ± 2